Easiest reactions found, calculated (electronic energies, gas phase; products apart; machine-learned potential)

reaction, barrier, reaction energy (kcal/mol)
CO/C(P)=C(\OC)SC(C)C >> C=CC.COC(=S)C(P)OC  41.9 ± 0.8  +10.9 ± 0.8
CO/C(P)=C(\OC)SC(C)C >> CO[C@H]1P[C@]1(OC)SC(C)C  51.3 ± 2.1  +1.4 ± 0.8
CO/C(P)=C(\OC)SC(C)C >> CCC.COC(=P)C(=S)OC  53.8 ± 2.1  +6.3 ± 0.8
CO/C(P)=C(\OC)SC(C)C >> CO.COC(=C=P)SC(C)C  54.4 ± 0.8  +21.2 ± 0.8
CO/C(P)=C(\OC)SC(C)C >> COC(=P)C(OC)SC(C)C  55.2 ± 0.8  -3.7 ± 0.8
CO/C(P)=C(\OC)SC(C)C >> CO[PH2]=C=C(OC)SC(C)C  76.2 ± 0.8  +12.9 ± 0.8